Computed reactions and their energies (gas phase, electronic energies; relative to separate molecules; from a machine-learned potential, ±0.8 kcal/mol)

reactant: F[C:3]1=NCN[O:4]1.N#C[S:1][B:2]1SS1
product: N#C[S:1]/[C:3](F)=N\CN[O:4][B:2]1SS1
bonds: broken S1–B2, C3–O4; formed S1–C3, B2–O4
reaction energy: -13 kcal/mol

reactant: F[C:3]1=N[CH2:4]NO1.S1SB1S[C:2]#[N:1]
product: F[C:3]1([C:2](SB2SS2)=[NH:1])N=[CH:4]NO1
bonds: broken C4–H5; formed N1–H5, C2–C3
reaction energy: -19 kcal/mol